Addition, calculated (gas phase, electronic energies; relative to separate molecules; closed-shell steps only)

(barrier, reaction energy; kcal/mol)
C=C/N=C(\C)Cl.OC1=NCNO1 → C/C(Cl)=N\[C@@H](C)[C@]1(O)N=CNO1: 40.0 ± 0.8, -23.8 ± 0.8
C/N=C1\CC1N.CC(C)CN=S → CC(C)/C=N/SN(C)[C@@H]1C[C@@H]1N: 9.6 ± 2.2, -44.4 ± 2.2
C=NNC=C=O.O/N=C\S → C=NNCC(=O)N(O)C=S: 22.9 ± 0.7, -39.7 ± 0.7
N=C1OCO1.O=C(F)C1C=N1 → O[C@@](F)(N=C1OCO1)[C@H]1C=N1: 42.2 ± 0.8, -2.7 ± 0.8
C1N[C@@H]2C[C@H]1O2.SC1C=NO1 → S[C@@H]1ON[C@H]1N1C[C@H]2C[C@@H]1O2: 44.5 ± 0.8, -14.0 ± 0.8
N=C1C=CC=C1.[SiH3]C/C=C\S → N=C1C=CC[C@@H]1[C@@H](C=S)C[SiH3]: 32.8 ± 2.2, -25.7 ± 0.8
CC#CCNP.SC1=C2CC2=CO1 → C/C(=C\CNP)SC1=C2CC2=CO1: 44.5 ± 0.9, -36.5 ± 0.9
ClC1=CSC1.NC(N)=C1CC1 → NC(N)(C1CC1)C1SC=C1Cl: 24.6 ± 0.8, -31.9 ± 0.8